Isomers by computed energy, kJ/mol (gas phase, no zero-point energy; best shapes found; ±0.8 kJ/mol)

| isomer | energy |
|---|---|
| CC[C+](C)C | 0 |
| C[CH+]CCC | 48 |
| CC[CH+]CC | 53 |